Calculated start, saddle point and product (electronic energies, gas phase; ±1.3 kcal/mol)

CC1=C(O)PN(C)C1 → CN1C[C@@]2(C)[C@@H](O)P12

Start (Å)
C 0.0 2.3 1.0
C -0.2 0.9 0.6
C -0.8 -0.1 1.3
O -1.4 0.2 2.5
P -0.7 -1.7 0.5
N -0.2 -0.9 -1.0
C 0.4 -1.7 -2.0
C 0.5 0.3 -0.7
H -0.4 3.0 0.2
H 1.0 2.6 1.2
H -0.6 2.5 1.9
H -2.0 -0.5 2.7
H 0.5 -2.1 1.1
H -0.1 -2.6 -2.1
H 1.5 -2.0 -1.7
H 0.5 -1.2 -2.9
H 1.6 0.2 -0.5
H 0.3 1.0 -1.5

Saddle point (Å), 52.1 kcal/mol above the start
C 0.1 2.2 1.0
C -0.1 0.8 0.5
C -0.6 -0.2 1.4
O -1.2 0.0 2.6
P -0.8 -1.8 0.4
N -0.2 -1.0 -1.0
C 0.3 -1.8 -2.0
C 0.5 0.2 -0.7
H -0.2 2.9 0.2
H 1.1 2.4 1.2
H -0.5 2.4 1.9
H -2.1 -0.4 2.5
H 0.4 -0.9 1.5
H -0.2 -2.7 -2.2
H 1.4 -2.0 -1.9
H 0.3 -1.2 -3.0
H 1.6 0.0 -0.5
H 0.5 0.9 -1.5

Product (Å), 14.4 kcal/mol from the start
C 1.5 1.3 1.4
C 0.4 0.5 0.8
C -0.9 0.1 1.5
O -2.1 0.5 1.1
P -0.0 -1.4 0.8
N -0.6 -0.8 -0.8
C -0.3 -1.6 -2.0
C 0.1 0.5 -0.7
H 1.2 2.4 1.3
H 2.4 1.1 0.9
H 1.6 1.1 2.4
H -2.2 0.1 0.2
H -0.8 0.2 2.6
H -0.8 -2.6 -1.8
H 0.7 -1.8 -2.1
H -0.8 -1.1 -2.8
H 1.0 0.5 -1.3
H -0.5 1.3 -1.1

Changing bonds at start, saddle and product (Å; atoms numbered as listed): P5–H13 1.44, 1.88, 2.50; C2–P5 2.65, 2.71, 1.90; C3–H13 2.42, 1.20, 1.08